Lowest calculated barriers found (gas phase, no zero-point energy; products apart; machine-learned potential)

Reactant: CNCC1(O)C=C1C#N
Product: CNCC(=O)/C=C/C#N
Barrier: 123 ± 3 kJ/mol
Reaction energy: -163 ± 3 kJ/mol

Reactant: CNCC1(O)C=C1C#N
Product: C=C(C#N)C(=O)CNC
Barrier: 164 ± 3 kJ/mol
Reaction energy: -165 ± 3 kJ/mol

Reactant: CNCC1(O)C=C1C#N
Product: CN1C[C@]2(O)[C@H]1[C@H]2C#N
Barrier: 245 ± 9 kJ/mol
Reaction energy: -26 ± 3 kJ/mol

Reactant: CNCC1(O)C=C1C#N
Product: C=NC.N#CC1C=C1O
Barrier: 246 ± 3 kJ/mol
Reaction energy: 104 ± 3 kJ/mol

---

Reactant: C/C=C\C(CBr)=C(\C)Br
Product: Br.C=C(Br)C(=C)/C=C\C
Barrier: 172 ± 3 kJ/mol
Reaction energy: 82 ± 3 kJ/mol

Reactant: C/C=C\C(CBr)=C(\C)Br
Product: C=C(/C=C\C)C(C)(Br)Br
Barrier: 187 ± 9 kJ/mol
Reaction energy: 12 ± 3 kJ/mol

Reactant: C/C=C\C(CBr)=C(\C)Br
Product: C=CC=C=C(C)Br.CBr
Barrier: 410 ± 3 kJ/mol
Reaction energy: 145 ± 3 kJ/mol